Lowest calculated barriers found (electronic energies, gas phase; reactants and products apart; closed-shell steps only)

C=NC(O)=C=S.CC=C=C=CCl
  CC1C(=S)C(O)=NCC1=C=CCl   Ea = 58 ± 4 kJ/mol   reaction energy -306 ± 4 kJ/mol  ([4+2] cycloaddition)

C[C@H](N)[C@H](C)N1C=CCSC1
  C=C/C=N/[C@@H](C)[C@H](C)N.C=S   Ea = 201 ± 3 kJ/mol   reaction energy 150 ± 3 kJ/mol  (retro-[4+2] cycloaddition)
  C[C@@H]1N[C@H]2CCSCN2[C@H]1C   Ea = 257 ± 3 kJ/mol   reaction energy -51 ± 3 kJ/mol
  C1=NCSCC1.C=CC(C)N   Ea = 262 ± 3 kJ/mol   reaction energy 88 ± 3 kJ/mol
  C[C@@H]1N[C@@H]2CCSCN2[C@H]1C   Ea = 268 ± 3 kJ/mol   reaction energy -42 ± 3 kJ/mol

CCC/C(C)=C(/Br)[SiH2]CNC
  C=C.C=C(C)C(Br)[SiH2]CNC   Ea = 252 ± 3 kJ/mol   reaction energy 121 ± 3 kJ/mol  (loss of ethylene)
  CCC/C(C)=C(/Br)[SiH2]N(C)C   Ea = 349 ± 3 kJ/mol   reaction energy -66 ± 3 kJ/mol
  CNC[SiH2]C(Br)C1(C)CCC1   Ea = 410 ± 3 kJ/mol   reaction energy 24 ± 3 kJ/mol

C[C@@H](NN)[C@@H](F)Cl
  C/C(=C\F)NN.Cl   Ea = 258 ± 2 kJ/mol   reaction energy 76 ± 2 kJ/mol  (loss of hydrogen chloride)
  C[C@@H](F)[C@H](Cl)NN   Ea = 273 ± 2 kJ/mol   reaction energy -15 ± 2 kJ/mol
  C/C(=C/Cl)NN.F   Ea = 289 ± 2 kJ/mol   reaction energy 40 ± 2 kJ/mol  (loss of hydrogen fluoride)
  CC(=N)C(F)Cl.N   Ea = 290 ± 2 kJ/mol   reaction energy -51 ± 2 kJ/mol  (loss of ammonia)
  C=CC(F)Cl.NN   Ea = 318 ± 2 kJ/mol   reaction energy 105 ± 2 kJ/mol
  C[C-]([NH2+]N)C(F)Cl   Ea = 345 ± 2 kJ/mol   reaction energy 241 ± 2 kJ/mol  ([1,2] hydrogen shift)
  C.N/N=C/C(F)Cl   Ea = 370 ± 9 kJ/mol   reaction energy 51 ± 2 kJ/mol  (loss of methane)
  C/C=N/N.FCCl   Ea = 436 ± 2 kJ/mol   reaction energy 68 ± 2 kJ/mol

C=C/C=C\[SiH3].N=CSC1=CN1
  [SiH3][C@@H]1C=CCN[C@H]1SC1=CN1   Ea = 112 ± 3 kJ/mol   reaction energy -140 ± 3 kJ/mol  ([4+2] cycloaddition)
  N=C(C/C=C\C[SiH3])SC1=CN1   Ea = 171 ± 9 kJ/mol   reaction energy -118 ± 3 kJ/mol  (addition)

C=CC(CC)COSC
  C=CC(CC)CO.C=S   Ea = 234 ± 3 kJ/mol   reaction energy 50 ± 3 kJ/mol
  C/C=C/COSC.C=C   Ea = 251 ± 3 kJ/mol   reaction energy 106 ± 3 kJ/mol  (loss of ethylene)

N=C/C(O)=C\N.O=C1NNC1O
  N=CC(O)(C=N)[C@@]1(O)NN[C@H]1O   Ea = 191 ± 4 kJ/mol   reaction energy -13 ± 4 kJ/mol  (addition)

CCc1cnc[nH]1
  CCC1=NCN=C1   Ea = 210 ± 2 kJ/mol   reaction energy 56 ± 2 kJ/mol  ([1,5] hydrogen shift)
  CCC1C=NC=N1   Ea = 219 ± 2 kJ/mol   reaction energy 71 ± 2 kJ/mol  ([1,5] hydrogen shift)
  C1=NCNC12CC2   Ea = 375 ± 2 kJ/mol   reaction energy 155 ± 2 kJ/mol
  C/C=C1/C=NCN1   Ea = 397 ± 2 kJ/mol   reaction energy 92 ± 2 kJ/mol  ([1,5] hydrogen shift)